CC(C)(C)CN=C=N with 6 partners: lowest calculated barriers found (gas phase, electronic energies; relative to separate molecules; closed-shell steps only; ±0.7 kcal/mol)

barrier and reaction energy in kcal/mol
hydrogen bromide → CC(C)(C)C/N=C(/N)Br   4.3   -20.6
hydrogen chloride → CC(C)(C)C/N=C(/N)Cl   8.5   -18.7
formonitrile oxide → CC(C)(C)C/N=c1/[nH]cno1   18.6   -52.1
vinyl alcohol → CC(C)(C)CNC(=N)CC=O   20.5   -31.2
ammonia → CC(C)(C)CN=C(N)N   32.0   -23.1
nitrone → CN(CNC#N)OCC(C)(C)C   67.3   -20.0